Computed reactions and barriers (gas phase, no zero-point energy; products apart; closed-shell steps only; machine-learned potential)

COC1=C(N)C(=O)[CH:1]([NH:2][OH:3])C1 → COC1=C(N)C(=O)[C:1](=[NH:2])C1.[OH2:3] (loss of water): broken C1–H4, N2–O3; formed O3–H4; reaction energy -26.5 ± 0.8 kcal/mol   Ea = 56.9 ± 0.8 kcal/mol

CO[C:1]1=[C:2](N)C(=O)C(NO)[CH2:3]1 → CO[C@H:1]1[C@:2]2(N)C(=O)[C@H](NO)[C@H:3]12 (rearrangement): broken C3–H4; formed C1–H4, C2–C3; reaction energy 43.7 ± 0.8 kcal/mol   Ea = 81.2 ± 2.2 kcal/mol

COC1=C(N)C(=O)[CH:1]([NH:2]O)[CH2:3]1 → CO/C(=C(\N)C(=O)/[CH:1]=[N:2]/O)[CH3:3] (rearrangement): broken C1–C3, N2–H4; formed C3–H4; reaction energy 15.1 ± 0.8 kcal/mol   Ea = 101.2 ± 0.8 kcal/mol

COC1=C(N)[C:1](=O)[CH:2](NO)[CH2:3]1 → CO/C(C(N)=[C:1]=O)=[CH:3]/[CH2:2]NO (rearrangement): broken C1–C2, C3–H4; formed C2–H4; reaction energy 39.4 ± 0.8 kcal/mol   Ea = 104.3 ± 0.8 kcal/mol

C=N/N=[CH:1]/C(C)(CC)[NH2:2] → C=N/N=[C-:1]/C(C)(CC)[NH3+:2] ([1,3] hydrogen shift): broken C1–H3; formed N2–H3; reaction energy 64.0 ± 0.6 kcal/mol   Ea = 65.5 ± 0.6 kcal/mol

C=N/[N:1]=[CH:2]/C(C)(CC)[NH2:3] → C=N[NH:1][C@@H:2]1[C@@](C)(CC)[NH:3]1 (rearrangement): broken N3–H4; formed N1–H4, C2–N3; reaction energy 17.2 ± 0.6 kcal/mol   Ea = 66.1 ± 0.6 kcal/mol

C=N/N=C/[C:1](C)([NH2:2])[CH2:3]C → C=N/N=C/[C:1](C)=[CH:3]/C.[NH3:2] (loss of ammonia): broken C1–N2, C3–H4; formed N2–H4; reaction energy 11.0 ± 0.6 kcal/mol   Ea = 73.5 ± 0.6 kcal/mol

CC(N)(/[CH:2]=N/N=[CH2:1])[CH2:3]C → C[C@]1(N)[C@H:2](/N=N/[CH3:1])[C@H:3]1C (rearrangement): broken C3–H4; formed C1–H4, C2–C3; reaction energy 12.2 ± 0.6 kcal/mol   Ea = 90.5 ± 0.6 kcal/mol

CCC(N)(/[CH:2]=N/N=[CH2:1])[CH3:3] → CC[C@@]1(N)[C@@H:2](/N=N/[CH3:1])[CH2:3]1 (rearrangement): broken C3–H4; formed C1–H4, C2–C3; reaction energy 13.5 ± 0.6 kcal/mol   Ea = 95.1 ± 0.6 kcal/mol

C[O:1][C:2](=S)[SH:3] → C[OH:1].S=[C:2]=[S:3] (loss of methanol): broken O1–C2, S3–H4; formed O1–H4; reaction energy -0.7 ± 0.4 kcal/mol   Ea = 40.3 ± 0.3 kcal/mol

SC([O:2][CH3:1])=[S:3] → SC(=[O:2])[S:3][CH3:1] ([1,3] shift of a group): broken C1–O2; formed C1–S3; reaction energy -15.2 ± 0.3 kcal/mol   Ea = 49.3 ± 0.4 kcal/mol

S=[C:3](S)[O:2][CH3:1] → S=[CH:3]S.[CH2:1]=[O:2] (loss of formaldehyde): broken C1–H4, O2–C3; formed C3–H4; reaction energy 23.8 ± 0.4 kcal/mol   Ea = 87.8 ± 0.3 kcal/mol

[SiH3]CC[CH:2]([CH3:1])[Br:3] → [BrH:3].[SiH3]CC[CH:2]=[CH2:1] (loss of hydrogen bromide): broken C1–H4, C2–Br3; formed Br3–H4; reaction energy 24.2 ± 0.5 kcal/mol   Ea = 53.0 ± 0.4 kcal/mol

C[CH:1](CC[SiH3:3])[Br:2] → C[CH2:1]CC[SiH2:3][Br:2] (rearrangement): broken C1–Br2, Si3–H4; formed C1–H4, Br2–Si3; reaction energy -32.9 ± 0.4 kcal/mol   Ea = 69.3 ± 0.4 kcal/mol

[SiH3]CC[CH:2]([CH3:1])[Br:3] → [SiH3]CC[CH2:2][CH2:1][Br:3] (rearrangement): broken C1–H4, C2–Br3; formed C1–Br3, C2–H4; reaction energy 2.8 ± 0.4 kcal/mol   Ea = 69.9 ± 0.5 kcal/mol

C[CH:1](Br)C[CH2:2][SiH3:3] → C[C:1](Br)(C[CH3:2])[SiH3:3] (rearrangement): broken C1–H4, C2–Si3; formed C1–Si3, C2–H4; reaction energy 1.2 ± 0.4 kcal/mol   Ea = 106.5 ± 0.4 kcal/mol